Substituent effects on [R]CC(N)=O with phosphine, computed (gas phase, no zero-point energy; reactants and products apart; closed-shell steps only; lowest routes found)

R = carboxymethyl: NC(=O)CCC(=O)O.P → NP.O=CCCC(=O)O

barrier, reaction energy (kJ/mol)
- isopropyl  295 ± 2  +61 ± 2
- H  295 ± 2  +58 ± 1
- 2-oxopropyl  297 ± 3  +62 ± 3
- methylthio  301 ± 2  +62 ± 2
- carboxymethyl  302 ± 3  +62 ± 3
- difluoromethyl  303 ± 2  +65 ± 2
- dimethylamino  309 ± 3  +72 ± 2
- trifluoromethoxy  313 ± 3  +71 ± 3